Calculated reactions, lowest barriers found (electronic energies, gas phase; products apart; closed-shell steps only)

reaction, barrier, reaction energy (eV)
C=CCC(Br)B(O)O>>Br.C=C/C=C/B(O)O  2.22 ± 0.02  0.78 ± 0.02
C=CCC(Br)B(O)O>>C[C@H]1C[C@H](Br)B(O)O1  2.52 ± 0.03  -0.32 ± 0.02
C=CCC(Br)B(O)O>>OB(O)C[C@H]1C[C@@H]1Br  2.52 ± 0.03  0.43 ± 0.02
C=CCC(Br)B(O)O>>C=CC(Br)CB(O)O  2.63 ± 0.02  0.01 ± 0.02
C=CCC(Br)B(O)O>>OB1OCCCC1Br  3.21 ± 0.02  -0.34 ± 0.02
C=CCC(Br)B(O)O>>C=CCCBr.O=BO  3.23 ± 0.02  1.18 ± 0.02
C=C(C)C(Br)CS(C)(=O)=O>>C=C(C)C(=C)Br.CS(=O)O  2.61 ± 0.03  1.18 ± 0.03
C=C(C)C(Br)CS(C)(=O)=O>>Br.C=C(C)/C=C/S(C)(=O)=O  2.82 ± 0.03  0.74 ± 0.03
C=C(C)C(Br)CS(C)(=O)=O>>C=C(C)C(Br)CS(=C)(=O)O  2.85 ± 0.03  2.00 ± 0.03
C=C(C)C(Br)CS(C)(=O)=O>>C=S1(=O)CC(Br)C(C)(C)O1  2.86 ± 0.03  1.47 ± 0.03
C=C(C)C(Br)CS(C)(=O)=O>>C=S1(=O)CC(Br)C(C)CO1  3.42 ± 0.03  1.54 ± 0.03
C=C(C)C(Br)CS(C)(=O)=O>>C=S(C)(=O)OC/C(C)=C/Br  3.44 ± 0.04  2.40 ± 0.03
C=C(C)C(Br)CS(C)(=O)=O>>C=S(C)(=O)OC1(C)CC1Br  4.56 ± 0.03  2.74 ± 0.03
SC1CN1CCl>>S=CCNCCl  1.42 ± 0.02  -0.61 ± 0.02
SC1CN1CCl>>C=NCC=S.Cl  1.72 ± 0.02  0.16 ± 0.02
SC1CN1CCl>>SCC/N=C/Cl  2.41 ± 0.02  -0.77 ± 0.02
SC1CN1CCl>>C/C(S)=N/CCl  2.59 ± 0.09  -1.05 ± 0.02
SC1CN1CCl>>SC/C=N/CCl  2.62 ± 0.09  -0.74 ± 0.02
SC1CN1CCl>>CN(C=S)CCl  2.72 ± 0.02  -1.15 ± 0.02
SC1CN1CCl>>CC(S)/N=C/Cl  2.92 ± 0.09  -0.86 ± 0.02